Loss of methanol, calculated (gas phase, no zero-point energy; products apart; closed-shell steps only; machine-learned potential)

(barrier, reaction energy; kcal/mol)
COC(S)(/C=C\Cl)N(C)N>>CN(N)C(=S)/C=C\Cl.CO  33.3 ± 0.7  -5.7 ± 0.7
BCC(Cl)(CC)OC>>B/C=C(\Cl)CC.CO  54.3 ± 0.6  16.5 ± 0.6
C=C(OC)C(C)C(C)(C)OC>>C=C(OC)C(C)=C(C)C.CO  68.8 ± 0.4  16.2 ± 0.5
CO[C@]1(C)C=NC[C@H](O)S1>>C=C1C=NCC(O)S1.CO  60.8 ± 0.7  15.1 ± 0.7
COOCCCCP>>CO.O=CCCCP  40.9 ± 2.1  -48.4 ± 0.6
CO[C@H]1C[C@H](Cl)[C@H](Cl)N[C@H]1C>>CO.C[C@H]1C=C[C@H](Cl)[C@H](Cl)N1  74.6 ± 0.8  22.9 ± 0.8